Easiest reactions found, calculated (gas phase, electronic energies; products apart; from a machine-learned potential)

From C=C(C)C(F)Cc1cccs1

| product | barrier (kcal/mol) | reaction energy (kcal/mol) |
|---|---|---|
| C=C1SC=CC1C/C(C)=C\F | 45.8 ± 0.8 | +20.6 ± 0.8 |
| C=C(C)/C=C/c1cccs1.F | 61.7 ± 0.8 | +5.5 ± 0.8 |
| C=C1C[C@@H]2C=CS[C@H]2C[C@H]1F | 62.1 ± 0.8 | +6.2 ± 0.8 |
| C=C(C)[C@@]1(F)C[C@]12CC=CS2 | 79.9 ± 2.1 | +29.2 ± 0.8 |
| CC1(C)c2ccsc2CC1F | 93.5 ± 0.9 | -15.0 ± 0.8 |
| C=C=CC(=S)CC(F)C(=C)C | 109.1 ± 0.8 | +46.1 ± 0.8 |